Calculated reaction path (electronic energies, gas phase; ±3 kJ/mol)

CC1=CNC(C)=C(N)C1 → CC1=NC[C@@]2(C)C[C@@]12N

Reactant (Å):
C -0.19 -2.89 0.91
C -0.25 -1.44 0.55
C -1.28 -0.67 0.89
N -1.34 0.69 0.64
C -0.37 1.26 -0.21
C -0.61 2.69 -0.57
C 0.71 0.56 -0.58
N 1.73 1.08 -1.41
C 0.92 -0.88 -0.19
H -0.06 -3.51 0.02
H 0.67 -3.10 1.56
H -1.09 -3.22 1.42
H -2.13 -1.07 1.43
H -2.27 1.06 0.50
H -0.32 3.37 0.23
H -1.67 2.86 -0.77
H -0.07 2.97 -1.47
H 1.82 2.08 -1.36
H 2.63 0.66 -1.20
H 1.12 -1.47 -1.10
H 1.84 -0.96 0.41

Transition state (Å), 275 kJ/mol above it:
C -0.10 -2.77 1.01
C -0.28 -1.40 0.45
C -1.43 -0.65 0.68
N -1.58 0.74 0.36
C -0.45 1.30 -0.19
C -0.53 2.78 -0.42
C 0.69 0.60 -0.47
N 1.83 1.25 -0.94
C 0.72 -0.89 -0.54
H -0.06 -3.52 0.21
H 0.85 -2.84 1.55
H -0.90 -3.03 1.70
H -2.13 -0.98 1.43
H -2.08 -0.42 -0.32
H -0.03 3.34 0.38
H -1.57 3.09 -0.44
H -0.06 3.06 -1.37
H 1.98 2.18 -0.61
H 2.66 0.69 -0.92
H 0.54 -1.25 -1.57
H 1.72 -1.26 -0.27

Product (Å), at +38 kJ/mol:
C 0.42 -2.00 1.16
C -0.17 -1.04 0.17
C -1.66 -0.74 0.20
N -1.84 0.67 -0.19
C -0.69 1.21 -0.35
C -0.51 2.63 -0.74
C 0.48 0.29 -0.17
N 1.70 0.82 0.34
C 0.48 -0.84 -1.17
H 0.12 -3.03 0.94
H 1.51 -1.96 1.14
H 0.09 -1.76 2.17
H -2.07 -0.87 1.20
H -2.23 -1.37 -0.48
H 0.12 3.15 -0.01
H -1.48 3.12 -0.81
H 0.01 2.70 -1.70
H 1.73 0.82 1.35
H 2.51 0.31 -0.00
H -0.14 -0.74 -2.05
H 1.43 -1.34 -1.32

Changing bonds at start, saddle and product (Å; atoms numbered as listed): N4–H14 1.01, 1.44, 2.10; C2–C7 2.49, 2.40, 1.52; C3–H14 2.03, 1.22, 1.09